Calculated reactions, lowest barriers found (gas phase, electronic energies; reactants and products apart; from a machine-learned potential)

Start: CNC(=O)C1=CC=NC1
- CNC(=O)C1C=CN=C1: barrier 28.4 ± 0.6 kcal/mol   ΔE = 3.9 ± 0.6 kcal/mol
- C/N=C(/O)C1=CC=NC1: barrier 47.3 ± 0.6 kcal/mol   ΔE = 13.6 ± 0.6 kcal/mol
- C1=CCN=C1.CN=C=O: barrier 78.6 ± 0.7 kcal/mol   ΔE = 20.0 ± 0.6 kcal/mol

Start: CC(=O)NCS.O=COO
- CC(=O)NC[SH]=O.O=CO: barrier 8.7 ± 0.7 kcal/mol   ΔE = -40.0 ± 0.7 kcal/mol
- CC(=O)[NH+]([O-])CS.O=CO: barrier 24.9 ± 0.7 kcal/mol   ΔE = 3.5 ± 0.7 kcal/mol
- CC(O)(NCS)OOC=O: barrier 29.8 ± 0.7 kcal/mol   ΔE = 4.1 ± 0.7 kcal/mol

Start: C=C(F)NCO.CNNC1=CS1
- C=C(F)NCO.CN/N=C1/CS1: barrier 17.5 ± 0.9 kcal/mol   ΔE = -33.5 ± 0.9 kcal/mol
- C=C(F)NCOC1(NNC)CS1: barrier 17.8 ± 0.9 kcal/mol   ΔE = -45.9 ± 0.9 kcal/mol
- CN(NC1=CS1)C(C)(F)NCO: barrier 51.8 ± 0.8 kcal/mol   ΔE = -28.2 ± 0.9 kcal/mol

Start: CCOC(S)=C=C=O
- CCOC(=S)C=C=O: barrier 26.8 ± 0.6 kcal/mol   ΔE = -20.8 ± 0.6 kcal/mol
- CCO.O=C=C=C=S: barrier 39.8 ± 0.6 kcal/mol   ΔE = 2.4 ± 0.6 kcal/mol
- C=C.O=C=CC(=O)S: barrier 42.3 ± 0.6 kcal/mol   ΔE = -3.0 ± 0.6 kcal/mol
- CC=O.O=CC#CS: barrier 57.2 ± 0.6 kcal/mol   ΔE = 23.9 ± 0.6 kcal/mol

Start: CC(=N)C=C=C(F)Cl
- C#CC(F)Cl.CC#N: barrier 46.0 ± 0.6 kcal/mol   ΔE = 8.3 ± 0.6 kcal/mol
- CC1=NC1/C=C(/F)Cl: barrier 51.1 ± 2.1 kcal/mol   ΔE = 4.2 ± 0.6 kcal/mol
- CC(N)=C=C=C(F)Cl: barrier 59.6 ± 0.6 kcal/mol   ΔE = 9.9 ± 0.6 kcal/mol
- C=C(N)C=C=C(F)Cl: barrier 69.6 ± 0.6 kcal/mol   ΔE = 2.3 ± 0.6 kcal/mol
- C/C(=C/C#CF)NCl: barrier 70.8 ± 0.6 kcal/mol   ΔE = 38.7 ± 0.6 kcal/mol
- C=C=C(F)Cl.CC#N: barrier 98.2 ± 0.6 kcal/mol   ΔE = 9.3 ± 0.6 kcal/mol
- CC1=NC(F)(Cl)C=C1: barrier 107.6 ± 0.6 kcal/mol   ΔE = -34.5 ± 0.6 kcal/mol

Start: C=C/C=C/OC.O=CCS
- C/C=C/C(OC)SCC=O: barrier 36.1 ± 0.7 kcal/mol   ΔE = -19.8 ± 0.7 kcal/mol
- COC=C=CCC(O)CS: barrier 42.8 ± 0.7 kcal/mol   ΔE = 2.2 ± 0.7 kcal/mol
- C=C=C[C@@H](OC)[C@H](O)CS: barrier 44.7 ± 0.7 kcal/mol   ΔE = 1.1 ± 0.7 kcal/mol
- C=C=CC(OC)OCCS: barrier 50.4 ± 0.7 kcal/mol   ΔE = 7.4 ± 0.7 kcal/mol

Start: CC(=O)OCS.F
- CC(O)(F)OCS: barrier 33.9 ± 0.5 kcal/mol   ΔE = 3.8 ± 0.5 kcal/mol
- CC(=O)F.OCS: barrier 38.1 ± 0.5 kcal/mol   ΔE = 8.1 ± 0.5 kcal/mol

Start: SCc1ccncc1.[SiH4]
- [SiH3]C1C=NCC=C1CS: barrier 42.0 ± 0.7 kcal/mol   ΔE = 0.4 ± 0.6 kcal/mol
- [SiH3]C1C=C(CS)CC=N1: barrier 44.1 ± 0.7 kcal/mol   ΔE = 1.3 ± 0.7 kcal/mol
- [SiH3]N1C=CC(CS)=CC1: barrier 49.9 ± 0.6 kcal/mol   ΔE = -9.7 ± 0.6 kcal/mol
- [SiH3]N1C=CC(CS)C=C1: barrier 52.4 ± 0.7 kcal/mol   ΔE = -12.1 ± 0.6 kcal/mol
- [SiH3]C1(CS)C=CNC=C1: barrier 59.8 ± 0.7 kcal/mol   ΔE = 1.8 ± 0.6 kcal/mol